Calculated reaction energies (electronic energies, gas phase; products apart; closed-shell steps only; machine-learned potential, ±3 kJ/mol)

**CC/C=C(\N)C(Cl)CO**

| product | reaction energy (kJ/mol) | kind |
|---|---|---|
| C=O.CCC/C(N)=C/Cl | 86 | loss of formaldehyde |
| CC/C=C(\N)CC=O.Cl | 37 | loss of hydrogen chloride |
| CCCC(=N)C(Cl)CO | -2 | [1,3] hydrogen shift |
| C.C=CC(=N)C(Cl)CO | 80 | loss of methane |
| CC/C=C(\[NH3+])[C-](Cl)CO | 249 | [1,3] hydrogen shift |
| C=O.CC/C=C(\N)CCl | 91 | loss of formaldehyde |
| CCC=C=N.OCCCl | 136 |  |

**CC#CC1=CC[C@H](C)[C@@H]1Br**

| product | reaction energy (kJ/mol) | kind |
|---|---|---|
| Br.CC#CC1=CC(C)C=C1 | 79 | loss of hydrogen bromide |
| CC#C[C@@H]1[C@H]2C[C@H](C)[C@@]12Br | 142 |  |

**ONC1(F)CS1**

| product | reaction energy (kJ/mol) | kind |
|---|---|---|
| [O-]/[NH+]=C(/F)CS | 11 |  |
| O/N=C(\F)CS | -51 |  |
| F.O/N=C1/CS1 | 36 | loss of hydrogen fluoride |

**CC1NC=C(C(=O)F)S1**

| product | reaction energy (kJ/mol) | kind |
|---|---|---|
| C/C=[NH+]\C=C(/[S-])C(=O)F | 91 | ring opening |
| C/C=[NH+]/C=C(\[S-])C(=O)F | 97 | ring opening |
| CC1N=C/C(=C(\[O-])F)[SH+]1 | 135 | hydrogen shift |

**CC1=CC(=C=CF)CCC1**

| product | reaction energy (kJ/mol) | kind |
|---|---|---|
| C#CC1=C=C(C)CCC1.F | 212 | loss of hydrogen fluoride |
| FC=C=C1CCC[C@H]2C[C@@H]12 | 62 |  |

**C=C[C@H](C)OC#C[C@@H](C)O**

| product | reaction energy (kJ/mol) | kind |
|---|---|---|
| C/C=C/CC(=C=O)C(C)O | -161 | [3,3] sigmatropic shift |
| C=C=CC.CC(O)C#CO | 120 |  |
| C#COC(C)C=C.CC=O | 63 | loss of acetaldehyde |
| C=C[C@H](C)O/C=C1/O[C@@H]1C | 9 |  |
| C.C=CC(C)OC#CC=O | 42 | loss of methane |

**CCCC/N=C(/C)SN**

| product | reaction energy (kJ/mol) | kind |
|---|---|---|
| CCCC/N=C(/C)[NH2+][S-] | 83 | [1,2] shift of a group |
| C=C=NCCCC.NS | 151 |  |
| C=C(NCCCC)SN | 27 | [1,3] hydrogen shift |

**C/C([O-])=C\C(=O)CCC#N**

| product | reaction energy (kJ/mol) | kind |
|---|---|---|
| CC(=O)C/C([O-])=C/CC#N | 57 | [1,3] hydrogen shift |
| CC(O)=C=C([O-])CCC#N | 184 | [1,3] hydrogen shift |